Easiest computed reactions found for COCOCS(C)(=O)=O, by partner (gas phase, electronic energies; reactants and products apart; closed-shell steps only; machine-learned potential, ±0.8 kcal/mol)

| partner | products | barrier (kcal/mol) | reaction energy (kcal/mol) |
|---|---|---|---|
| silane | COCOC[SH](C)(=O)O[SiH3] | 44 | 30 |
| diazomethane | C=O.COCOCS(C)=O.N#N | 65 | -36 |
| hydrazine | COCOCS(C)(=O)(O)NN | 58 | 52 |
| dimethylamine | CN(C)C.COCOCS(=O)O | 71 | 13 |
| hydrogen fluoride | COCOCS(C)(=O)(O)F | 40 | 39 |
| methyl hydroperoxide | COCOCS(C)(=O)(O)OOC | 46 | 38 |
| vinyl alcohol | C=S(=O)(COCOC)OC(C)O | 54 | 27 |
| hydrogen chloride | CO.CS(=O)(=O)COCCl | 45 | 7 |
| phosphine | COCOCS(C)(=O)(O)P | 64 | 45 |
| trimethylphosphine | COCOCS(C)(=O)(O)CP(C)C | 84 | 57 |